Computed reactions and their energies (gas phase, no zero-point energy; relative to separate molecules; products apart, ions in contact; ±0.6 kcal/mol)

reactant: N/C=N/C[SiH3].OC1NC1=S
product: N/C=[NH+]/C[SiH3].N=C([S-])C=O
reaction energy: -38 kcal/mol

reactant: N/C=N/C[SiH3].OC1NC1=S
product: N=CNC[SiH3].NC(=S)C=O
reaction energy: -39 kcal/mol

reactant: N/C=N/C[SiH3].OC1NC1=S
product: N/C=[NH+]/C[SiH3].OC1N=C1[S-]
reaction energy: -11 kcal/mol

reactant: N/C=N/C[SiH3].OC1NC1=S
product: N=CNC[SiH3].NC(O)=C=S
reaction energy: -4 kcal/mol

---

reactant: ON1[C@@H]2CC[C@@]21F
product: OC1(F)CCC=N1
reaction energy: -80 kcal/mol

reactant: ON1[C@@H]2CC[C@@]21F
product: C=CN(O)C(=C)F
reaction energy: -11 kcal/mol

reactant: ON1[C@@H]2CC[C@@]21F
product: O/N=C1\CCC1F
reaction energy: -20 kcal/mol

reactant: ON1[C@@H]2CC[C@@]21F
product: O=NC1(F)CCC1
reaction energy: -10 kcal/mol

---

reactant: C[C@@H]1N2CO[C@@]1(O)NS2
product: CC1C(=O)NSN1CO
reaction energy: -12 kcal/mol

reactant: C[C@@H]1N2CO[C@@]1(O)NS2
product: CC1C(O)=NSN1CO
reaction energy: -11 kcal/mol

reactant: C[C@@H]1N2CO[C@@]1(O)NS2
product: C[C@@H]1N2CO[C@@]1([OH2+])[N-]S2
reaction energy: 74 kcal/mol